Isomers, calculated energies in kcal/mol (gas phase, electronic energies; best shapes found)

N#CCCC=N < CC(C#N)C=N < N#C[C@H]1C[C@H]1N < N=C=CCC=N < NC1CC=C=N1
0.0, 2.1 ± 0.4, 12.3 ± 0.4, 28.1 ± 0.4, 69.8 ± 2.0

CS/N=C(/F)C(=O)O < OC1(O)CSN=C1F < CO/C(O)=C(/F)N=S
0.0, 6.0 ± 0.6, 45.0 ± 2.1